Computed activation energies (electronic energies, gas phase; from a machine-learned potential, ±0.02 eV)

O=C1OCNC1O

| product | barrier (eV) |
|---|---|
| NCOC(=O)C=O | 2.00 |
| O[C@]12OCN[C@H]1O2 | 2.21 |
| O.O=C1C=NCO1 | 2.44 |
| O=CNCO.[C-]#[O+] | 2.62 |